Hydrogen shift: 10 computed examples (electronic energies, gas phase; closed-shell steps only; ±0.6 kcal/mol)

barrier in kcal/mol
CN1CCSC1(C)F | C[NH+]1C[CH-]SC1(C)F | 74
C=C1CNCCC1Br | C=C1C[NH2+]C[CH-]C1Br | 75
NC(=S)Nc1cccs1 | N=C([S-])/[NH+]=C1\C=CCS1 | 76
FC(F)NC(=S)Nc1ccc(C(F)(F)F)cc1 | FC(F)NC(=S)/N=C1\C=CC(C(F)(F)F)=CC1 | 80
Nc1ccc(NC(=S)NBr)cc1 | NC1=CC/C(=N/C(=S)NBr)C=C1 | 80
Cc1ccc(NC(=S)NC#N)cc1 | CC1=CC/C(=N/C(=S)NC#N)C=C1 | 77
C[SiH]1C=CNC1 | C[Si]1=C[CH-][NH2+]C1 | 66
COC1=[S+]C[BH-](Cl)CO1 | COC1[O+]=C[BH-](Cl)CS1 | 61
C=CC1OC=NC1=O | C=Cc1oc[nH+]c1[O-] | 74
C=C1NCC1=C=NC | C=C1[N-]CC1C#[N+]C | 85